Isomers, calculated energies in kJ/mol (gas phase, no zero-point energy; best shapes found)

isomer,energy
C=C(/C=C1/NC(C)C1=C)N=O,0
C=C1O/N=C(/C)C#CNC1C,17 ± 3
C=C1C(=C=C(C)N=O)NC1C,48 ± 3
CC(=C=C1N[C@@H]2C[C@]12C)N=O,92 ± 3

---

isomer,energy
NC1=CCC[SiH2]O1,0
NC1C=CC[SiH2]O1,16 ± 2
NC(=O)/C=C\C[SiH3],96 ± 2
C=C/C=C(/N)O[SiH3],99 ± 2
C=CC([SiH3])C(N)=O,110 ± 2
NC(=O)CC1C[SiH2]1,147 ± 2
N=C(O)/C=C\C[SiH3],147 ± 2
N/C(O)=C/C=C\[SiH3],181 ± 2

---

isomer,energy
C1=CC2[SiH2]CCC=C2O1,0
[SiH3]C/C=C/c1ccco1,20 ± 3
[SiH3]/C=C/C=C1\CC=CO1,82 ± 3
C1=CO/C(=C/C2C[SiH2]2)C1,146 ± 3
O=CC=C=C/C=C/C[SiH3],151 ± 3
O/C=C\C=C=C=CC[SiH3],201 ± 3
O=CCC=C=C=CC[SiH3],204 ± 3
[SiH3]C[C@@H]1C=C2OC=C[C@H]21,217 ± 3
[SiH3]C[C@@H]1C=C2C=C[C@H]1O2,340 ± 3
O=C[C@@H]1C=C=C[C@@H]1C[SiH3],341 ± 9

---

isomer,energy
C/C=C1/S[C@@H](O)C[SiH2][C@]1(O)Cl,0
C/C=C1/S[C@@](C)(O)O[C@]1([SiH3])Cl,17 ± 3
C=C(O)S/C(=C/C)C(O)([SiH3])Cl,104 ± 3

---

isomer,energy
F/C=C/C[SiH3],0
C=CC(F)[SiH3],21 ± 1
FCC1C[SiH2]1,33 ± 1

---

isomer,energy
FC(F)(F)O/C=C/C[SiH3],0
C=CC([SiH3])OC(F)(F)F,20 ± 3
FC(F)(F)OCC1C[SiH2]1,36 ± 3
FC(F)(F)/[O+]=C\CC[SiH2-],238 ± 9

---

isomer,energy
C=C/N=C/SC=O,0
C=C=NCSC=O,33 ± 2
C=C1NC1SC=O,97 ± 2
O[C@@H]1CC2=N[C@@H]2S1,113 ± 2
O=CS[C@@H]1[C@H]2CN21,128 ± 2
S=COCC1=CN1,270 ± 2

---

isomer,energy
CC(CC(=O)O)NC=N,0
CC(CC(=O)O)/N=C/N,1 ± 3
CC1=NC(N)C(O)(O)C1,39 ± 3
CC1=N[C@@H](N)O[C@H](O)C1,75 ± 3
CC1(/N=C/N)CC1(O)O,160 ± 3

---

isomer,energy
CCCOCC(C)C=O,0
CCCO/C=C(\C)CO,32 ± 2
C=C(CO)COCCC,48 ± 2
CCCOCC1(C)CO1,80 ± 2
[CH2-]/[O+]=C(/C)COCCC,274 ± 2

---

isomer,energy
C/C=C(\Cc1ccccc1)S(C)=O,0
C=CC(Cc1ccccc1)S(C)=O,8 ± 4
C=C[C-](Cc1ccccc1)[S+](C)O,105 ± 4